Loss of ethane, calculated barrier and reaction energy (gas phase, no zero-point energy; products apart; closed-shell steps only)

(barrier, reaction energy; kcal/mol)
- CCC/C=C\P → C=CC=P.CC: 72 ± 1, 17 ± 1
- CCC/C(NC)=C(/C)N → C=C(NC)C(C)=N.CC: 73 ± 1, 8 ± 1
- CCP(C)/C(C)=C(\C)O → C=C(O)/C(C)=P/C.CC: 76 ± 1, 27 ± 1
- CCC(O)(C#CO)C=O → CC.O=CC(=O)C#CO: 96 ± 1, 16 ± 1
- CCC/C(=N\O)OC → C=C(N=O)OC.CC: 83 ± 1, 43 ± 2